Calculated reactions, lowest barriers found (gas phase, no zero-point energy; products apart)

**C/C=C\C(Cl)/C(Br)=C(\C)O**

| product | reaction energy (kcal/mol) | barrier (kcal/mol) |
|---|---|---|
| C=C/C=C/C(Br)=C(\C)O.Cl | 9.1 ± 0.7 | 39.6 ± 0.7 |
| C=C(O)[C@]1(Br)[C@@H](Cl)[C@@H]1CC | 12.4 ± 0.7 | 49.5 ± 0.7 |
| C.C/C=C\C(Cl)C(Br)=C=O | 24.1 ± 0.7 | 95.7 ± 0.7 |


**CC1=CC(C=O)=C(C(=O)O)C1**

| product | reaction energy (kcal/mol) | barrier (kcal/mol) |
|---|---|---|
| CC1=CC(C(=O)O)C(C=O)=C1 | 2.7 ± 0.5 | 31.2 ± 0.4 |
| CC1=CC(=C=O)C(=C(O)O)C1 | 30.5 ± 0.5 | 52.8 ± 0.5 |
| C=C1C=C(C=O)C(C(=O)O)C1 | 4.9 ± 0.5 | 79.1 ± 0.5 |


**C=C/C(=N\C)C(C)(C)S**

| product | reaction energy (kcal/mol) | barrier (kcal/mol) |
|---|---|---|
| C=N/C(=C\C)C(C)(C)S | -0.7 ± 0.6 | 36.4 ± 0.6 |
| CC(C)=S.CC=C=NC | 25.4 ± 0.6 | 53.9 ± 0.6 |
| CN1CC=C1C(C)(C)S | 14.5 ± 0.6 | 58.8 ± 0.7 |
| C=C/C(=N\C)C(=C)C.S | 19.1 ± 0.6 | 64.4 ± 2.1 |